Loss of hydrogen cyanide, calculated (gas phase, electronic energies; closed-shell steps only; from a machine-learned potential)

(barrier; kcal/mol)
CCC(Br)OC#COC=N>>C#N.CCC(Br)OC=C=O  23 ± 1
C=C(CC)NC=N>>C#N.CCC(C)=N  44 ± 1
C=NC(=C=CC)C(C)=O>>C#N.CCC#CC(C)=O  47 ± 1
CCC(C)C(C)(C)C=N>>C#N.CCC(C)C(C)C  99 ± 2
C/C=C/C#CC=N>>C#C/C=C/C.C#N  99 ± 1
N#COC(F)(Cl)CCC=N>>C#N.CCC(F)(Cl)OC#N  104 ± 1